Calculated reactions (gas phase, electronic energies; relative to separate molecules; closed-shell steps only)

C#CC(N)(C=S)C(C)=O

| product | barrier (eV) | kind |
|---|---|---|
| C#C/C(=C/S)NC(C)=O | 1.28 ± 0.03 |  |
| C=C=C(N)C=S.C=C=O | 2.24 ± 0.03 | loss of ketene |
| C#C[C@@]1(C=S)N[C@]1(C)O | 2.54 ± 0.03 |  |
| O=C1CC[C-]2[NH2+]C12C=S | 3.55 ± 0.03 |  |

---

C/N=C(\F)CS.COPC(C)F

| product | barrier (eV) | kind |
|---|---|---|
| C/N=C/CS.COP(F)C(C)F | 2.28 ± 0.04 |  |
| C/N=C(/CS)P(OC)C(C)F.F | 2.36 ± 0.04 |  |
| CN[C@@](F)(CS)COP[C@H](C)F | 3.45 ± 0.04 | addition |

---

CC(S)([BH2-]C1=NC1)C(O)=[OH+]

| product | barrier (eV) | kind |
|---|---|---|
| CC1(S)[BH2-]C2=[N+](C2)C1(O)O | 0.47 ± 0.03 | ring closure (ring of 5) |
| CC(S)([BH2-]C1=[N+]=C1)C(O)O | 2.21 ± 0.03 | [1,5] hydrogen shift |

---

CC/C(F)=C(\CSC)ONC

| product | barrier (eV) | kind |
|---|---|---|
| C=N.CCC(F)C(=O)CSC | 1.04 ± 0.04 |  |
| C=C(ONC)C(F)CC.C=S | 1.84 ± 0.03 |  |

---

C=CC/N=N\C.CNC1N=N1

| product | barrier (eV) | kind |
|---|---|---|
| C=C/C=N/N(C)N1NC1NC | 1.20 ± 0.03 | addition |
| C/N=N\CCCN1N=C1NC | 1.60 ± 0.03 | addition |

---

CCC(CNC)(NC)N(C)S

| product | barrier (eV) | kind |
|---|---|---|
| C/N=C(/CNC)N(C)S.CC | 4.33 ± 0.03 | loss of ethane |
| C/N=C(\CNC)N(C)S.CC | 4.43 ± 0.03 | loss of ethane |
| C=NC.CCC(NC)N(C)S | 4.58 ± 0.04 |  |
| CCN(S)C(CC)(CN)NC | 4.60 ± 0.03 |  |

---

CCC1(C(O)=S)CCCC1

| product | barrier (eV) | kind |
|---|---|---|
| CCC1(C(=O)S)CCCC1 | 1.19 ± 0.03 | [1,3] hydrogen shift |
| C=CCC/C(CC)=C(/O)S | 2.84 ± 0.03 |  |

---

C=NN(CC)C(=O)CSCC

| product | barrier (eV) | kind |
|---|---|---|
| C#N.CC/N=C(\O)CSCC | 2.55 ± 0.03 | loss of hydrogen cyanide |
| C=NN(CC)/C(O)=C/SCC | 2.88 ± 0.03 | [1,3] hydrogen shift |
| C#N.CCNC(=O)CSCC | 3.06 ± 0.03 | loss of hydrogen cyanide |
| C#N.CC/N=C(/O)CSCC | 3.86 ± 0.03 | loss of hydrogen cyanide |
| CCSCC(=O)N1CCCN1 | 4.43 ± 0.03 |  |
| C=N/N=C/C.CCSC[C]O | 4.48 ± 0.03 |  |

---

CC(S)(S)C(=N)OC(N)=O

| product | barrier (eV) | kind |
|---|---|---|
| CC(S)(S)C#N.NC(=O)O | 0.95 ± 0.03 |  |
| C[C@@]1(S)S[C@](N)(O)OC1=N | 1.65 ± 0.03 |  |
| CC(S)(S)C(N)=O.N=C=O | 1.92 ± 0.03 | loss of isocyanic acid |
| CC(=S)C(=N)OC(N)=O.S | 2.00 ± 0.03 | loss of hydrogen sulfide |
| CC(S)(S)C(=N)O.N=C=O | 2.21 ± 0.03 | loss of isocyanic acid |
| CC(S)(S)C(=N)OC(=N)O | 2.28 ± 0.03 | [1,3] hydrogen shift |

---

COCOC1(F)C[NH+]=C(C)O1

| product | barrier (eV) | kind |
|---|---|---|
| C=[O+]C.CC1=NCC(O)(F)O1 | 2.87 ± 0.03 |  |
| C=[O+]C.CC(=O)NCF.[C-]#[O+] | 5.19 ± 0.03 |  |

---

ClCC1=NCC1

| product | barrier (eV) | kind |
|---|---|---|
| C=NC(=C)CCl | 1.57 ± 0.02 | ring opening |
| C=C.N#CCCl | 2.35 ± 0.09 | retro-[2+2] cycloaddition |
| C=C1CC=N1.Cl | 2.90 ± 0.02 | loss of hydrogen chloride |
| Cl/C=C1\CCN1 | 3.12 ± 0.02 | [1,3] hydrogen shift |

---

C#CC(=C)CC.C/C=N/C(=O)F

| product | barrier (eV) | kind |
|---|---|---|
| CCC1=C=CC(C)N(C(=O)F)C1 | 1.20 ± 0.04 | [4+2] cycloaddition |